Computed reactions and their energies (gas phase, electronic energies; products apart; closed-shell steps only; ±0.4 kcal/mol)

# CN1CN(C)[C@H](N)[C@H]1N
1. C=N[C@H](N)[C@@H](N)N(C)C; reaction energy 14.0 kcal/mol
2. CN1CN(C)C(N)C1=N.[H][H]; reaction energy 19.5 kcal/mol  (loss of hydrogen)
3. C=NCN(C)C(N)CN; reaction energy 15.4 kcal/mol


# N#CC1(F)CN1
1. C=[NH+][C-](F)C#N; reaction energy 18.3 kcal/mol  (ring opening)
2. C/N=C(/F)C#N; reaction energy -15.2 kcal/mol
3. F.N#CC1=NC1; reaction energy 20.5 kcal/mol  (loss of hydrogen fluoride)
4. N#CC(=N)CF; reaction energy -16.0 kcal/mol
5. F.N#CC1=CN1; reaction energy 50.8 kcal/mol  (loss of hydrogen fluoride)
6. FC1=NC1.[C-]#[NH+]; reaction energy 48.6 kcal/mol
7. N=C1N2CC12F; reaction energy 34.0 kcal/mol


# NCCC1CCS1
1. NC/C=C/CCS; reaction energy 2.6 kcal/mol
2. C=C.NCCC=S; reaction energy 27.6 kcal/mol  (retro-[2+2] cycloaddition)
3. C=CC1CCS1.N; reaction energy 14.7 kcal/mol  (loss of ammonia)